Calculated reactions (gas phase, no zero-point energy; reactants and products apart; ±1 kcal/mol)

reactant: C/C=C\[NH:2]C#[CH:1].CN=C1N(C)NN1C
product: C/C=C\[N:2]=C=[CH2:1].CN=C1N(C)NN1C
bonds: broken N2-H3; formed C1-H3
barrier: 25.5 kcal/mol
reaction energy: -15.8 kcal/mol